Computed activation energies (gas phase, no zero-point energy; machine-learned potential, ±0.6 kcal/mol)

Reactant: O[C@@H](CF)[C@@H](O)C[SiH3]
Product: O[C@H]1C[SiH2]O[C@H]1CF.[H][H]
Barrier: 48 kcal/mol

Reactant: O[C@@H](CF)[C@@H](O)C[SiH3]
Product: O.OC(/C=C\[SiH3])CF
Barrier: 68 kcal/mol

Reactant: O[C@@H](CF)[C@@H](O)C[SiH3]
Product: C=C(O)C(O)C[SiH3].F
Barrier: 69 kcal/mol

Reactant: O[C@@H](CF)[C@@H](O)C[SiH3]
Product: O.OC(/C=C/[SiH3])CF
Barrier: 73 kcal/mol

Reactant: O[C@@H](CF)[C@@H](O)C[SiH3]
Product: O.O/C(=C/C[SiH3])CF
Barrier: 75 kcal/mol

Reactant: O[C@@H](CF)[C@@H](O)C[SiH3]
Product: O.OC(/C=C/F)C[SiH3]
Barrier: 75 kcal/mol

Reactant: O[C@@H](CF)[C@@H](O)C[SiH3]
Product: O.O/C(=C/CF)C[SiH3]
Barrier: 80 kcal/mol